Calculated reactions, lowest barriers found (gas phase, electronic energies; relative to the pair in contact; machine-learned potential, ±0.7 kcal/mol)

reaction, barrier, reaction energy (kcal/mol)
CC(=O)C=O.[O-]C(F)(F)F -> C=C([O-])C(O)OC(F)(F)F | 42.0 | 20.1
CC(=O)C=O.[O-]C(F)(F)F -> COC([C-]=O)OC(F)(F)F | 101.0 | 73.9